Easiest computed reactions found for C=CC(=O)CF, by partner (gas phase, no zero-point energy; relative to separate molecules; ±3 kJ/mol)

| partner | products | barrier (kJ/mol) | reaction energy (kJ/mol) |
|---|---|---|---|
| formaldehyde oxide | C=CC1(CF)OCOO1 | -23 | -211 |
| hydrogen bromide | O/C(=C\CBr)CF | 31 | -53 |
| hydroxyborane | C/C=C(/CF)OBO | 38 | -231 |
| phosphaethene | FCC1=CCPCO1 | 45 | -124 |
| formic acid | C=CC(O)(CF)OC=O | 53 | -31 |
| ethanol | CCOC/C=C(\O)CF | 75 | -44 |
| silane | C/C=C(/CF)O[SiH3] | 106 | -184 |